Loss of nitrogen, calculated (electronic energies, gas phase; products apart; closed-shell steps only; machine-learned potential)

barrier, reaction energy in eV
N=CCN=N>>C=CN.N#N  0.58 ± 0.02  -2.37 ± 0.02
N=CCN=N>>C1CN1.N#N  1.77 ± 0.02  -1.63 ± 0.02
C=Cn1nn[nH]c1=O>>C=CN1NC1=O.N#N  2.48 ± 0.09  +0.39 ± 0.03
CN/C(C)=C/N=N>>C=C(C)NC.N#N  3.61 ± 0.02  -2.04 ± 0.02